Computed reactions, easiest found (electronic energies, gas phase; relative to separate molecules; closed-shell steps only)

**CC/N=C(/N)S.CP1=CC=1[SiH3]**
→ CCN(C(N)=S)[C@@H]1[C@@H]([SiH3])P1C: reaction energy -183 ± 3 kJ/mol, barrier 84 ± 3 kJ/mol  (addition)
→ C/C=N/[C@@](N)(S)[C@H]1[C@H]([SiH3])P1C: reaction energy -119 ± 3 kJ/mol, barrier 118 ± 3 kJ/mol  (addition)
→ CC/N=C(\S)N[C@@H]1[C@@H]([SiH3])P1C: reaction energy -123 ± 3 kJ/mol, barrier 303 ± 4 kJ/mol  (addition)

**CS(=O)(=O)C1CCC=C1C#N**
→ CS(=O)(O)=C1CCC=C1C#N: reaction energy 208 ± 3 kJ/mol, barrier 286 ± 3 kJ/mol  ([1,3] hydrogen shift)
→ C=S1(=O)OC2CCC1C2C#N: reaction energy 189 ± 3 kJ/mol, barrier 334 ± 3 kJ/mol
→ CS(=O)(=O)[C@@]12CC[C@@H]1[C@@H]2C#N: reaction energy 123 ± 3 kJ/mol, barrier 371 ± 9 kJ/mol
→ N=C1CS(=O)(=O)C2CCC=C12: reaction energy 24 ± 3 kJ/mol, barrier 388 ± 3 kJ/mol
→ C=C/C=C(/C#N)C=S(C)(=O)O: reaction energy 250 ± 3 kJ/mol, barrier 398 ± 3 kJ/mol
→ CS1(=O)=C2CCC(O1)C2C#N: reaction energy 246 ± 3 kJ/mol, barrier 476 ± 3 kJ/mol